Calculated reactions, lowest barriers found (gas phase, no zero-point energy; relative to separate molecules; machine-learned potential)

reaction, reaction energy, barrier (kcal/mol)
CC#CC1CS1.CO -> CO/C(C)=C/C1CS1 | -31.7 ± 0.6 | 46.3 ± 0.6
CC#CC1CS1.CO -> C/C=C(/OC)C1CS1 | -29.2 ± 0.6 | 50.8 ± 0.6
CO.FC1CS1 -> COCC(F)S | -15.9 ± 0.4 | 42.9 ± 0.4
CO.FC1CS1 -> COSC(C)F | -10.7 ± 0.4 | 66.7 ± 2.0
BrC1CS1.CO -> COCC(S)Br | -15.3 ± 0.4 | 41.2 ± 0.4
CN(C)C1CS1.CO -> COCC(S)N(C)C | -8.9 ± 0.6 | 49.3 ± 0.6
CC1CS1.CO -> COC(C)CS | -14.7 ± 0.4 | 43.6 ± 0.4
CC1CS1.CO -> COCC(C)S | -13.7 ± 0.4 | 45.8 ± 0.4
CO.N#CCC1CS1 -> COC(=N)CC1CS1 | -13.8 ± 0.6 | 51.2 ± 0.6